Calculated barriers (gas phase, electronic energies; machine-learned potential)

Start: C=C1SCC1=C=NN=C(C)C

| product | barrier (kcal/mol) |
|---|---|
| C=C([S-])C(=C)C#[N+]N=C(C)C | 37.8 ± 2.1 |
| C=C=C(C=S)/C=N/N=C(C)C | 74.1 ± 0.8 |

* * *

Start: C=C=C(C#CNC)OC(C)C

| product | barrier (kcal/mol) |
|---|---|
| C=CC.C=CC(=O)C#CNC | 45.3 ± 0.8 |
| CC#CC#CNC.CC(C)=O | 46.6 ± 0.8 |
| C=C=C1OC(C)C/C1=C/NC | 68.5 ± 2.1 |